Calculated barriers (gas phase, no zero-point energy; relative to separate molecules)

{"reactant": "N=CSCN.O=C=C1CC=N1", "reactions_kj_mol": [{"product": "NCS/C=[NH+]/C([O-])=C1\\CC=N1", "barrier": 24, "error": 3, "type": "addition"}, {"product": "NCSC(N)N1C=CC1=C=O", "barrier": 151, "error": 3, "type": "addition"}, {"product": "N=CSCNC1CC(C=O)=N1", "barrier": 200, "error": 3, "type": "addition"}, {"product": "N=CSC=[NH2+].O=C=C1CC[N-]1", "barrier": 220, "error": 9, "type": "hydrogen transfer between molecules"}]}